Calculated start, saddle point and product (electronic energies, gas phase; machine-learned potential, ±0.5 kcal/mol)

CN1CN(F)C(N)=CN1 → CN1CN=C(N)C(F)N1 ([1,3] shift of a group)

Reactant (Å):
C -1.029 -1.521 -1.027
N -0.560 -0.185 -1.407
C -1.075 0.860 -0.576
N -0.712 0.631 0.844
F -0.937 1.943 1.449
C 0.675 0.386 0.985
N 1.118 0.417 2.316
C 1.400 -0.020 -0.068
N 0.864 -0.084 -1.375
H -0.671 -1.842 -0.045
H -2.116 -1.513 -1.025
H -0.692 -2.228 -1.783
H -2.160 0.877 -0.633
H -0.658 1.810 -0.907
H 0.752 1.225 2.797
H 2.124 0.419 2.373
H 2.438 -0.297 0.039
H 1.254 -0.837 -1.922

Transition state (Å), 8.8 kcal/mol above it:
C -1.170 -1.624 -1.215
N -0.573 -0.285 -1.298
C -1.106 0.723 -0.384
N -0.678 0.541 0.994
F -0.214 2.632 1.196
C 0.612 0.354 1.109
N 1.172 0.538 2.356
C 1.395 -0.021 -0.009
N 0.802 -0.382 -1.132
H -0.983 -2.108 -0.256
H -2.239 -1.517 -1.370
H -0.762 -2.235 -2.020
H -2.187 0.656 -0.443
H -0.773 1.715 -0.689
H 0.766 1.400 2.713
H 2.179 0.594 2.345
H 2.468 -0.138 0.029
H 1.307 -0.805 -1.893

Product (Å), at -57.1 kcal/mol:
C -1.242 -1.545 -0.911
N -0.650 -0.254 -1.260
C -1.185 0.820 -0.440
N -0.792 0.734 0.970
F 1.621 1.737 -0.475
C 0.447 0.487 1.116
N 1.015 0.255 2.346
C 1.370 0.398 -0.074
N 0.774 -0.363 -1.102
H -1.051 -1.837 0.126
H -2.317 -1.482 -1.076
H -0.830 -2.303 -1.572
H -2.267 0.762 -0.500
H -0.860 1.775 -0.855
H 0.426 0.519 3.121
H 1.979 0.520 2.449
H 2.354 -0.005 0.160
H 1.220 -0.179 -1.990

Bond lengths, start to saddle to product (Å; atoms in order): N4-F5 1.46, 2.15, 2.99; F5-C8 3.41, 3.33, 1.42


CC(N)C1=NN1 → CC(N)N=C=N

Reactant (Å):
C 0.525 -0.739 -1.195
C 0.471 0.106 0.070
N 0.173 1.522 -0.126
C -0.541 -0.436 1.010
N -1.414 -1.318 1.115
N -0.986 -0.198 2.322
H 0.753 -1.778 -0.964
H 1.289 -0.353 -1.866
H -0.436 -0.710 -1.708
H 1.425 0.052 0.599
H -0.594 1.628 -0.778
H 0.971 1.993 -0.527
H -1.722 0.508 2.269

Transition state (Å), 28.7 kcal/mol above it:
C 0.273 -0.791 -1.202
C 0.335 0.030 0.070
N -0.069 1.395 -0.139
C -0.623 -0.611 1.219
N -1.173 -1.679 0.884
N -0.460 0.168 2.334
H 0.512 -1.833 -1.011
H 0.986 -0.380 -1.916
H -0.729 -0.749 -1.628
H 1.330 -0.021 0.508
H -0.382 1.562 -1.082
H 0.639 2.066 0.113
H -0.724 1.118 2.069

Product (Å), at -51.1 kcal/mol:
C 0.253 -1.004 -1.458
C 0.611 -0.201 -0.226
N 0.545 1.207 -0.515
C -0.694 0.028 1.769
N -0.249 -0.675 0.884
N -1.062 0.645 2.769
H 0.296 -2.065 -1.232
H 0.940 -0.772 -2.268
H -0.763 -0.768 -1.774
H 1.630 -0.437 0.082
H -0.383 1.455 -0.833
H 0.756 1.769 0.300
H -1.967 1.092 2.719

Changing bonds at start, saddle and product (Å; atoms numbered as listed): C2-C4 1.48, 1.63, 2.39; N5-N6 1.70, 2.45, 2.44; C2-N5 2.58, 2.42, 1.48


C=C(CC)/C(C)=C/CC → C/C=C/C(C)=C(\C)CC ([1,5] hydrogen shift)

Reactant (Å):
C -0.729 2.063 0.648
C 0.184 1.322 0.010
C 1.264 1.983 -0.820
C 0.806 2.327 -2.237
C 0.167 -0.160 0.082
C 0.322 -0.896 -1.221
C 0.028 -0.765 1.272
C -0.050 -2.236 1.544
C -1.489 -2.695 1.780
H -1.541 1.605 1.197
H -0.683 3.144 0.626
H 2.143 1.338 -0.861
H 1.571 2.900 -0.315
H 0.476 1.440 -2.776
H 1.613 2.787 -2.806
H -0.030 3.024 -2.203
H -0.495 -0.639 -1.896
H 0.323 -1.974 -1.087
H 1.250 -0.617 -1.721
H -0.063 -0.122 2.141
H 0.544 -2.457 2.433
H 0.388 -2.812 0.730
H -1.524 -3.748 2.060
H -2.087 -2.559 0.879
H -1.954 -2.117 2.578

Transition state (Å), 67.3 kcal/mol above it:
C 0.045 1.033 1.344
C 0.269 0.867 -0.058
C 1.391 1.647 -0.703
C 0.877 2.579 -1.798
C -0.315 -0.216 -0.697
C 0.234 -0.879 -1.924
C -1.207 -0.935 0.178
C -0.531 -1.695 1.165
C -1.281 -2.414 2.259
H -0.948 0.906 1.763
H 0.654 1.767 1.859
H 2.133 0.969 -1.127
H 1.905 2.230 0.061
H 0.373 2.012 -2.580
H 1.695 3.137 -2.254
H 0.161 3.291 -1.391
H -0.409 -0.700 -2.787
H 0.252 -1.961 -1.771
H 1.237 -0.542 -2.182
H -2.066 -0.385 0.564
H 0.008 -0.589 1.663
H 0.383 -2.187 0.832
H -0.648 -2.565 3.132
H -1.623 -3.391 1.919
H -2.155 -1.840 2.565

Product (Å), at -4.6 kcal/mol:
C -0.083 1.804 1.283
C 0.565 0.974 0.207
C 1.624 1.727 -0.560
C 1.039 2.488 -1.748
C 0.226 -0.307 -0.066
C 0.847 -1.078 -1.199
C -0.763 -1.028 0.737
C -1.147 -2.298 0.541
C -2.148 -3.001 1.403
H -1.066 1.451 1.577
H -0.195 2.833 0.933
H 2.415 1.061 -0.902
H 2.097 2.438 0.122
H 0.610 1.795 -2.470
H 1.799 3.083 -2.252
H 0.244 3.161 -1.424
H 0.072 -1.444 -1.874
H 1.390 -1.950 -0.832
H 1.530 -0.473 -1.785
H -1.202 -0.505 1.576
H 0.547 1.844 2.175
H -0.730 -2.869 -0.279
H -1.719 -3.891 1.863
H -3.007 -3.329 0.817
H -2.508 -2.346 2.196

Bond lengths, start to saddle to product (Å; atoms in order): C8-H21 1.09, 1.33, 4.76; C1-H21 5.02, 1.65, 1.09